Calculated reaction energies (electronic energies, gas phase; relative to separate molecules; from a machine-learned potential, ±0.8 kcal/mol)

{"reactant": "C=C(Cl)C=N.O=C(Cl)C(F)Cl", "reactions_kcal_mol": [{"product": "C=C(Cl)C(N)O/C(Cl)=C(/F)Cl", "reaction_energy": 6.2, "type": "addition"}, {"product": "C=C(Cl)/C=N\\[C@](O)(Cl)[C@H](F)Cl", "reaction_energy": -3.1, "type": "addition"}, {"product": "N=C=C(Cl)C[C@](O)(Cl)[C@H](F)Cl", "reaction_energy": -1.8, "type": "addition"}, {"product": "N=C=C(Cl)C[C@](O)(Cl)[C@@H](F)Cl", "reaction_energy": -2.9, "type": "addition"}, {"product": "N=C[C@](Cl)(CCl)C(=O)[C@H](F)Cl", "reaction_energy": -12.8}, {"product": "N=C[C@](F)(Cl)C[C@H](Cl)C(=O)Cl", "reaction_energy": -26.8}]}